Loss of ethylene, calculated (electronic energies, gas phase; products apart; closed-shell steps only; ±0.6 kcal/mol)

barrier, reaction energy in kcal/mol
CCN(C)C(=N)N | C=C.CN=C(N)N | 58 | 20
CCC(=C=S)C1C=C1 | C=C.SC#CC1C=C1 | 58 | 40
C=N[C@H](CC)[C@@H](N)O | C/N=C/C(N)O.C=C | 59 | 25
CCC1C=NC(=O)C1=O | C=C.O=C1C=CNC1=O | 59 | 17
C#CC(Br)(CC)CCC | C=C.C=C=C(Br)CCC | 59 | 26
CCC(/C=C/C=O)CP | C=C.O=CC/C=C\CP | 63 | 30
CCC1OC(CCl)=C1CO | C=C.OCC1=COC1CCl | 66 | 32
CCON(C)CC(C)C | C=C.CC(C)CN(C)O | 71 | 22
C=C[C@](C)(N)[C@@H](CC)C(=O)F | C=C.C=CC(C)(N)/C=C(/O)F | 73 | 52
CC[SiH2]N1CC1C | C=C.C=N[SiH2]CC | 87 | 20
C=C[C@](C)(N)[C@@H](CC)C(=O)F | C=C.CCC(C(C)=N)C(=O)F | 102 | 18
CCc1occ(C)c1F | C=C.Cc1cocc1F | 119 | 31